Calculated reaction energies (gas phase, no zero-point energy; relative to separate molecules; products apart, ions in contact; closed-shell steps only; machine-learned potential)

Reactions of C#CC(=O)C(N)=O
→ C#CC(=O)C(=N)O: reaction energy 54 ± 2 kJ/mol  ([1,3] hydrogen shift)
→ C#CC1(O)OC1=N: reaction energy 189 ± 2 kJ/mol
→ C#CC1(O)NC1=O: reaction energy 180 ± 2 kJ/mol
→ N=C1OC=C=C1O: reaction energy 182 ± 2 kJ/mol
→ NC(=O)C1=CC1=O: reaction energy 35 ± 2 kJ/mol
→ C=C1NC(=O)C1=O: reaction energy -30 ± 2 kJ/mol
Reactions of C=N[C@]1(CC)[C@H](C)[C@H]1C(=O)F
→ C=CC(C(=O)F)/C(CC)=N\C: reaction energy 0 ± 3 kJ/mol
→ C=CC(C(=O)F)/C(CC)=N/C: reaction energy -4 ± 3 kJ/mol
→ C=N/C(CC)=C(C)/C=C(\O)F: reaction energy 66 ± 3 kJ/mol
→ C=N[C@@]1(CC)C(=C=O)[C@H]1C.F: reaction energy 168 ± 3 kJ/mol  (loss of hydrogen fluoride)
→ C/N=C1\[C@H](C)[C@H]1C(=O)F.C=C: reaction energy 164 ± 3 kJ/mol  (loss of ethylene)
→ C=N[C@@]1(CC)/C(=C(\O)F)[C@H]1C: reaction energy 150 ± 3 kJ/mol  ([1,3] hydrogen shift)
Reactions of C=CC/C=C(/C)C(C)S
→ C/C(S)=C(/C)[C@H]1C[C@H]1C: reaction energy 12 ± 3 kJ/mol
→ C=CCC[C@]1(C)S[C@@H]1C: reaction energy -21 ± 3 kJ/mol
→ CC1=CCCCSC1C: reaction energy -71 ± 3 kJ/mol
→ C=C([C@H](C)S)[C@H]1C[C@@H]1C: reaction energy 21 ± 3 kJ/mol
→ C#C.C=C[C@H](C)[C@H](C)S: reaction energy 171 ± 3 kJ/mol  (loss of acetylene)
Reactions of CNC(C)(P)OC=N
→ C/N=C(\C)P.NC=O: reaction energy 0 ± 2 kJ/mol
→ CNC(C)(P)NC=O: reaction energy -54 ± 2 kJ/mol  ([1,3] shift of a group)
→ CNC(C)=P.NC=O: reaction energy -28 ± 2 kJ/mol
→ C=C(P)NC.N=CO: reaction energy 56 ± 2 kJ/mol
Reactions of C/C=C1/CC/C1=C\C
→ C=CC1=C(CC)CC1: reaction energy -2 ± 1 kJ/mol  ([1,5] hydrogen shift)
Reactions of C=C(Cl)/C(C=O)=N/O
→ C=C(Cl)/C(=C/O)N=O: reaction energy 39 ± 2 kJ/mol  ([1,5] hydrogen shift)
Reactions of C/[O+]=C/c1ccc(C)cc1
→ C=O.[CH2+]c1ccc(C)cc1: reaction energy 105 ± 2 kJ/mol  (loss of formaldehyde)
Reactions of CC(=O)[C@](C)(CN)[C@@H](C)N
→ C/C(O)=C(/C)C(C)N.C=N: reaction energy 145 ± 3 kJ/mol
→ C/C(O)=C(\C)C(C)N.C=N: reaction energy 131 ± 3 kJ/mol
→ C=C(O)[C@](C)(CN)[C@@H](C)N: reaction energy 41 ± 3 kJ/mol  ([1,3] hydrogen shift)
→ C=C(CN)C(C)N.CC=O: reaction energy 127 ± 3 kJ/mol  (loss of acetaldehyde)
→ C.CC(=O)C(C)(C=N)CN: reaction energy 65 ± 3 kJ/mol  (loss of methane)
→ CC(=O)C(C)CN.CC=N: reaction energy 77 ± 3 kJ/mol
→ C=N.CC(=O)[C@@H](C)[C@@H](C)N: reaction energy 95 ± 3 kJ/mol
Reactions of C=C=C(/C=C/C)CBr
→ C=C1C(CBr)=CC1C: reaction energy -14 ± 2 kJ/mol  (ring closure (ring of 4))
→ Br.C#CC(=C)/C=C/C: reaction energy 81 ± 2 kJ/mol  (loss of hydrogen bromide)
→ C=CC1C(C)=C1CBr: reaction energy 76 ± 2 kJ/mol
→ C=C/C=C(\C=C)CBr: reaction energy -53 ± 2 kJ/mol  ([1,5] hydrogen shift)
Reactions of C[C@H]1[C@@H](Br)C[C@H]1S
→ C=CC(Br)CCS: reaction energy -4 ± 2 kJ/mol
Reactions of C=N/C(O)=C/Br.N[C@H]1O[C@@]1(O)Br
→ C=N/C(O)=C/Br.NC(O)C(=O)Br: reaction energy -93 ± 4 kJ/mol
Reactions of C=C(C)CC#[NH+]
→ CC1=CC=[NH+]C1: reaction energy -163 ± 2 kJ/mol
→ C[C+]1C[C]NC1: reaction energy 195 ± 2 kJ/mol  (ring closure (ring of 5))
→ C#CC.C=C=[NH2+]: reaction energy 168 ± 2 kJ/mol
→ C=C=C.C=C=[NH2+]: reaction energy 183 ± 2 kJ/mol